Computed barriers and reaction energies (gas phase, no zero-point energy; reactants and products apart; closed-shell steps only; from a machine-learned potential, ±3 kJ/mol)

BC1=[N:1][NH:2][S:3]1.CN(N)SN → CN(N)SN.[BH2-]=C1[NH+:1]2[N:2]=[S:3]12 (exchange): broken N2–H4; formed N1–S3, N1–H4; reaction energy -11 kJ/mol, Ea = 143 kJ/mol

---

C=C(CN)[C:1](/C(C)=C/C)([CH3:2])[OH:3] → C=C(CN)[C:1](/C(C)=C/C)=[CH2:2].[OH2:3] (loss of water): broken C1–O3, C2–H4; formed O3–H4; reaction energy 43 kJ/mol, Ea = 270 kJ/mol

C/C=C(\C)C(C)([C:2](CN)=[CH2:1])[OH:3] → C/C=C(\C)[C@@]1(C)[C@@:2](CN)([CH3:1])[O:3]1 (rearrangement): broken O3–H4; formed C1–H4, C2–O3; reaction energy 18 kJ/mol, Ea = 278 kJ/mol

C=C(CN)[C:1](C)([OH:2])/[C:3](C)=C/C → C/C=[CH:3]\C.C=C(CN)[C:1](C)=[O:2] (fragmentation): broken C1–C3, O2–H4; formed C3–H4; reaction energy 33 kJ/mol, Ea = 347 kJ/mol

---

CC1=[N:2]CS1.CS[C:1]#CN=O → CS[C:1](=C=N[O-])[N+:2]1=C(C)SC1 (addition): formed C1–N2; reaction energy -87 kJ/mol, Ea = 53 kJ/mol